Substitution at carbon, calculated reaction energy and barrier (electronic energies, gas phase; relative to the pair in contact; products in contact; closed-shell steps only)

(reaction energy, barrier; kcal/mol)
COCOCCl.[F-] → COC[O-].FCCl: +19.2 ± 0.5, 42.4 ± 0.5
COCOCS(C)=O.C[O-] → COCOC.CS(=O)C[O-]: -11.2 ± 0.7, 28.9 ± 0.7
COCOCC(C)C.[Br-] → CC(C)C[O-].COCBr: +49.5 ± 0.7, 54.4 ± 0.6
COCOCCO.[Br-] → CBr.[O-]COCCO: +35.3 ± 0.6, 75.7 ± 0.6
C#CCOCOC.[Cl-] → C#CCOC[O-].CCl: +29.1 ± 0.6, 74.1 ± 0.6
COCOCCC(=O)O.[Br-] → COCBr.O=C(O)CC[O-]: +41.8 ± 0.8, 49.7 ± 0.7
COCOCOc1ccccc1.[Br-] → COCOCBr.[O-]c1ccccc1: +22.7 ± 0.9, 37.9 ± 0.9
C=[N+]([O-])[O-].CO → CC[N+](=O)[O-].[OH-]: +9.9 ± 0.5, 48.3 ± 0.5
COCOCC(F)(F)F.[Cl-] → COCCl.[O-]CC(F)(F)F: +32.5 ± 0.7, 42.1 ± 0.7
COCOC.[N-]=[N+]=[N-] → COCN=[N+]=[N-].C[O-]: +32.4 ± 0.6, 48.6 ± 0.6